Calculated reactions and barriers (gas phase, electronic energies; products apart; ±2 kcal/mol)

reactant: S=N[C@H:2]([F:1])[C@@:3]1(S)C[SiH2:4]1
product: S=N/[CH:2]=[C:3](/S)C[SiH2:4][F:1]
bonds: broken F1-C2, C3-Si4; formed F1-Si4
reaction energy: -68.3 kcal/mol
barrier: 24.5 kcal/mol

reactant: F[C@H]([C@@]1([SH:3])C[SiH2]1)[N:1]=[S:2]
product: F[C@@H]1[C@]2(C[SiH2]2)[S:3][S:2][NH:1]1
bonds: broken S3-H4; formed N1-H4, S2-S3
reaction energy: -31.9 kcal/mol
barrier: 27.3 kcal/mol

reactant: F[C@@H:1](N=[S:2])[C@:3]1(S)[SiH2][CH2:4]1
product: F/[CH:1]=N/[SH:2].S[C:3]1=[CH:4][SiH2]1
bonds: broken C1-C3, C4-H5; formed S2-H5
reaction energy: +9.3 kcal/mol
barrier: 34.7 kcal/mol

reactant: F[C@@H:1](N=[S:2])[C@@]1(S)C[SiH2]1
product: F/[C:1](=N/[SH:2])C1(S)C[SiH2]1
bonds: broken C1-H3; formed S2-H3
reaction energy: -20.8 kcal/mol
barrier: 50.2 kcal/mol